Computed reactions, easiest found (electronic energies, gas phase; products apart; machine-learned potential)

Reactant: CC(Br)OCO
Product: Br.C=COCO
Barrier: 145 ± 2 kJ/mol
Reaction energy: 103 ± 2 kJ/mol

Reactant: CC(Br)OCO
Product: C=O.CC(O)Br
Barrier: 217 ± 2 kJ/mol
Reaction energy: 73 ± 2 kJ/mol

Reactant: CC(Br)OCO
Product: CC=O.OCBr
Barrier: 231 ± 2 kJ/mol
Reaction energy: 59 ± 2 kJ/mol

Reactant: CC(Br)OCO
Product: OCOCCBr
Barrier: 297 ± 2 kJ/mol
Reaction energy: 26 ± 2 kJ/mol

Reactant: CC(Br)OCO
Product: CC(Br)OC=O.[H][H]
Barrier: 374 ± 2 kJ/mol
Reaction energy: 61 ± 2 kJ/mol

Reactant: O=NC1=C(CF)NS1
Product: N=C(CF)C1=NOS1
Barrier: 31 ± 2 kJ/mol
Reaction energy: -73 ± 2 kJ/mol

Reactant: O=NC1=C(CF)NS1
Product: N=C(CF)C(=S)N=O
Barrier: 103 ± 9 kJ/mol
Reaction energy: -33 ± 2 kJ/mol

Reactant: O=NC1=C(CF)NS1
Product: O/N=C1/SN/C1=C\F
Barrier: 117 ± 2 kJ/mol
Reaction energy: -11 ± 3 kJ/mol

Reactant: O=NC1=C(CF)NS1
Product: FCC12NSC1=NO2
Barrier: 173 ± 2 kJ/mol
Reaction energy: 126 ± 2 kJ/mol

Reactant: C=C(F)S/C(C)=C/CO
Product: C/C(F)=[S+]\[C-](C)/C=C/O
Barrier: 213 ± 3 kJ/mol
Reaction energy: 126 ± 9 kJ/mol

Reactant: C=C(F)S/C(C)=C/CO
Product: C/C(F)=[S+]\[C-](C)/C=C\O
Barrier: 215 ± 3 kJ/mol
Reaction energy: 115 ± 9 kJ/mol

Reactant: C=C(F)S/C(C)=C/CO
Product: C=C=CCO.CC(F)=S
Barrier: 230 ± 3 kJ/mol
Reaction energy: 106 ± 3 kJ/mol

Reactant: C=C(F)S/C(C)=C/CO
Product: C=CC(=C)SC(=C)F.O
Barrier: 265 ± 3 kJ/mol
Reaction energy: 44 ± 3 kJ/mol

Reactant: C=C(F)S/C(C)=C/CO
Product: C#CS/C(C)=C/CO.F
Barrier: 291 ± 3 kJ/mol
Reaction energy: 111 ± 3 kJ/mol

Reactant: C=C(F)S/C(C)=C/CO
Product: C=C(F)S[C@@H](C)[C@@H]1CO1
Barrier: 313 ± 3 kJ/mol
Reaction energy: 49 ± 3 kJ/mol